Isomers by computed energy, kJ/mol (gas phase, no zero-point energy; best shapes found; ±3 kJ/mol)

| isomer | energy |
|---|---|
| COC(=O)C(=S)OCNS | 0 |
| COC(O)(C=S)SNC=O | 8 |
| COC1(O)SNCOC1=S | 32 |
| C=NSC(O)(OC)C(O)=S | 35 |
| CO[C@@]12O[C@]1(S)OCNS2 | 107 |
| CO[C@@]1(O)SN2CO[C@]21S | 159 |